Isomers by computed energy, eV (gas phase, no zero-point energy; best shapes found; ±0.03 eV)

| isomer | energy |
|---|---|
| C=C[C@H](CN)[C@@](C)(F)Br | 0.00 |
| C/C=C(/CN)C(C)(F)Br | 0.04 |
| C/C(Br)=C(\CN)CCF | 0.08 |
| CC(F)(Br)C1(CN)CC1 | 0.14 |
| NCC1(C(F)CBr)CC1 | 0.28 |

| isomer | energy |
|---|---|
| [SiH3]/C=C/C=S | 0.00 |
| [SiH3]C1C=CS1 | 0.18 |
| [SiH3]C=C=CS | 0.63 |